Loss of carbon dioxide: 6 computed examples (gas phase, electronic energies; products apart; closed-shell steps only; from a machine-learned potential)

(barrier, reaction energy; kcal/mol)
CB(O)OC(=O)CCl → CB(O)CCl.O=C=O: 64.2 ± 0.6, 15.9 ± 0.6
CCC(C)OC=O → CCCC.O=C=O: 78.6 ± 0.3, -15.4 ± 0.3
COS(=O)(=O)OCC(=O)O → COS(=O)(=O)OC.O=C=O: 79.1 ± 0.7, -9.6 ± 0.7
CCC(=O)C(C)C(=O)O → C/C=C(\O)CC.O=C=O: 29.6 ± 0.4, 4.8 ± 0.4
COS(=O)(=O)OCCC(=O)O → CCOS(=O)(=O)OC.O=C=O: 77.6 ± 0.8, -6.0 ± 0.8
CCC(=O)C(C)C(=O)O → CCC(=O)CC.O=C=O: 75.8 ± 0.4, -6.3 ± 0.4